Computed reactions, easiest found (gas phase, electronic energies; products apart; closed-shell steps only; machine-learned potential, ±0.7 kcal/mol)

CCC1(F)CNNC(=O)O1
1. CCC1(F)CNN=C(O)O1; barrier 49.0 kcal/mol   ΔE 12.8 kcal/mol
2. CCC(=O)CNNC(=O)F; barrier 54.8 kcal/mol   ΔE 4.7 kcal/mol
3. C/C=C(\F)CNNC(=O)O; barrier 65.6 kcal/mol   ΔE 12.1 kcal/mol
4. C/C=C1/CNNC(=O)O1.F; barrier 68.5 kcal/mol   ΔE 20.2 kcal/mol
5. CCC(O)(F)CNN=C=O; barrier 78.8 kcal/mol   ΔE 19.5 kcal/mol
6. CCC(F)(C=N)OC(=N)O; barrier 81.6 kcal/mol   ΔE 5.8 kcal/mol
7. CC[C@@]1(F)CN2N[C@@]2(O)O1; barrier 82.6 kcal/mol   ΔE 30.5 kcal/mol
8. CCC1(F)[CH-]N[NH2+]C(=O)O1; barrier 85.7 kcal/mol   ΔE 85.2 kcal/mol
CC(C)C(O)=C=C(O)F
1. CC(C)C(=O)C#CO.F; barrier 28.4 kcal/mol   ΔE 12.7 kcal/mol
2. CC(C)C(=O)/C=C(/O)F; barrier 32.7 kcal/mol   ΔE -26.9 kcal/mol
3. CC(C)/C(O)=C\C(=O)F; barrier 32.8 kcal/mol   ΔE -40.7 kcal/mol
4. CC(C)C(=O)C#CF.O; barrier 45.4 kcal/mol   ΔE 25.1 kcal/mol
5. CCC.O=C(F)C#CO; barrier 78.8 kcal/mol   ΔE 14.5 kcal/mol